Calculated barriers for different R in [R]COC(=O)OC with ammonia (electronic energies, gas phase; reactants and products apart; lowest routes found; machine-learned potential, ±3 kJ/mol)

R = methylthio: COC(=O)OCSC.N → COC(N)=O.CSCO

barrier, reaction energy (kJ/mol)
fluoro: 136, -4
formyl: 142, -16
methoxycarbonyl: 148, -13
methylthio: 158, -10
methoxy: 162, -12
carboxymethyl: 185, -10
cyclopropyl: 188, +1